Calculated reaction energies (gas phase, no zero-point energy; relative to separate molecules; products apart, ions in contact; closed-shell steps only; machine-learned potential, ±0.6 kcal/mol)

C/C=C/N1CC(=O)N1
1. C=N/C=C/C.N=C=O; ΔE = -19 kcal/mol
2. C/C=C/N=N.C=C=O; ΔE = 22 kcal/mol
3. C/C=C/N1CC(O)=N1; ΔE = 12 kcal/mol

* * *

CCCC1CS1.N#CC(=O)BN
1. CCC[C@H]1S[C@@H]1OC(BN)=C=N; ΔE = 9 kcal/mol

* * *

C=C(F)C1=[PH]2OC12.CSC1CCN1
1. CS[C-]1CC[NH+]1C(C)(F)C1=[PH]2OC12; ΔE = 24 kcal/mol

* * *

CPC1(N)CO1
1. C/P=C(\N)CO; ΔE = -18 kcal/mol
2. CPC(N)C=O; ΔE = -19 kcal/mol
3. C/P=C(/N)CO; ΔE = -14 kcal/mol
4. CPC(=N)CO; ΔE = -15 kcal/mol
5. CC1(N)COP1; ΔE = -14 kcal/mol
6. CP/C(N)=C\O; ΔE = -13 kcal/mol

* * *

COC1(C)CN1C#N
1. C=C(CN=C=N)OC; ΔE = -7 kcal/mol
2. COC1(C)CN=C=N1; ΔE = 37 kcal/mol
3. C=C(CNC#N)OC; ΔE = -12 kcal/mol
4. CO[C@]1(C)[C@H]2C(=N)N21; ΔE = 27 kcal/mol

* * *

C[C@]12CCO[C@H](CC1)C2=S
1. CC1(CC=O)CCC=C1S; ΔE = 0 kcal/mol
2. CC12CCC=C1SOCC2; ΔE = 8 kcal/mol
3. CC1(CCO)CC=CC1=S; ΔE = 1 kcal/mol
4. CC1=CCC(C=S)OCC1; ΔE = 19 kcal/mol
5. C=C[C@@]1(C)CC[C@@H](O)C1=S; ΔE = 7 kcal/mol

* * *

C=NCCF.O=C1C2CCN12
1. FCCN1CCC2N=C2OC1; ΔE = -25 kcal/mol

* * *

CO/C(Cl)=C/O.FC/N=C\Br
1. CO[C@](Cl)(C=O)[C@H](Br)NCF; ΔE = -30 kcal/mol
2. CO[C@](Cl)(CO)[C@@H](Br)/N=C/F; ΔE = -26 kcal/mol

* * *

C=CC1=CNC1C
1. C=C/C(C=N)=C\C; ΔE = -15 kcal/mol
2. C[C@H]1N[C@H]2CC=C12; ΔE = 36 kcal/mol
3. C/C=C1/C=[NH+][C-]1C; ΔE = 36 kcal/mol
4. C/C=C1\C=NC1C; ΔE = -5 kcal/mol

* * *

CNOC1(F)C=C1N
1. C[NH2+][O-].N=C1C=C1F; ΔE = 53 kcal/mol

* * *

CC1CCCN/C1=C\CCl
1. C=CC1=[NH+]CCCC1C.[Cl-]; ΔE = 2 kcal/mol
2. C=CCC(C)/C(N)=C/CCl; ΔE = 14 kcal/mol
3. C.ClC/C=C1/C=CCCN1; ΔE = 15 kcal/mol
4. C=N/C(=C\CCl)C(C)CC; ΔE = 19 kcal/mol

* * *

C=C=CONC(=C)CC
1. C=C(C=O)CC(=N)CC; ΔE = -75 kcal/mol
2. C=C=CO/N=C(/C)CC; ΔE = -15 kcal/mol